Calculated reaction path (electronic energies, gas phase; ±0.6 kcal/mol)

CN(C)C/C=C(\N)O → CN(C)C/C=C(\[NH3+])[O-] ([1,3] hydrogen shift)

Reactant (Å):
C 1.7 -1.5 -0.7
N 0.7 -0.7 -0.0
C 0.2 -1.4 1.1
C -0.4 -0.4 -1.0
C -1.4 0.6 -0.4
C -1.1 1.7 0.2
N 0.2 2.1 0.5
O -2.0 2.7 0.5
H 1.2 -2.5 -1.1
H 2.5 -1.7 -0.0
H 2.1 -1.0 -1.6
H -0.5 -0.7 1.7
H -0.3 -2.3 0.9
H 1.0 -1.6 1.8
H -0.9 -1.3 -1.3
H 0.1 0.1 -1.9
H -2.5 0.3 -0.5
H 0.9 1.4 0.4
H 0.5 3.0 0.1
H -1.7 3.1 1.3

Transition state (Å), 38.8 kcal/mol above it:
C 1.7 -1.3 -0.6
N 0.6 -0.6 0.0
C 0.0 -1.5 1.1
C -0.4 -0.3 -1.0
C -1.5 0.5 -0.4
C -1.3 1.7 0.2
N 0.1 2.2 0.4
O -2.0 2.6 0.9
H 1.4 -2.3 -1.1
H 2.5 -1.5 0.1
H 2.1 -0.7 -1.4
H -0.8 -1.0 1.6
H -0.3 -2.4 0.7
H 0.8 -1.7 1.8
H -0.9 -1.2 -1.4
H 0.1 0.2 -1.8
H -2.6 0.2 -0.4
H 0.7 1.5 0.8
H 0.5 2.6 -0.4
H -0.7 2.9 1.1

Product (Å), at 17.2 kcal/mol:
C 1.7 -1.2 -0.5
N 0.6 -0.6 0.1
C 0.1 -1.4 1.2
C -0.5 -0.3 -0.9
C -1.6 0.5 -0.4
C -1.5 1.7 0.2
N 0.1 2.1 0.3
O -2.2 2.6 0.6
H 1.4 -2.2 -1.0
H 2.5 -1.4 0.2
H 2.1 -0.6 -1.3
H -0.8 -0.9 1.6
H -0.2 -2.4 0.8
H 0.8 -1.5 1.9
H -0.8 -1.3 -1.3
H 0.1 0.2 -1.8
H -2.6 0.1 -0.6
H 0.6 1.2 0.4
H 0.4 2.7 -0.5
H 0.1 2.7 1.2

Changing bonds at start, saddle and product (Å; atoms numbered as listed): O8–H20 0.96, 1.35, 2.40; N7–H20 2.29, 1.24, 1.01


C=C(C)OCSC(CO)OC → C=C=C.COC(CO)SCO

Reactant (Å):
C 2.3 1.8 -0.7
C 1.1 2.2 -0.5
C 0.4 3.4 -1.1
O 0.3 1.5 0.5
C -1.0 1.2 0.1
S -1.7 0.0 1.3
C -0.5 -1.3 0.9
C -1.0 -2.5 1.8
O -2.2 -3.1 1.3
O -0.6 -1.6 -0.5
C 0.5 -2.4 -0.9
H 2.9 2.4 -1.4
H 2.8 1.0 -0.2
H -0.5 3.1 -1.7
H 0.0 4.1 -0.4
H 1.1 3.9 -1.8
H -1.0 0.8 -0.9
H -1.6 2.1 0.2
H 0.5 -1.0 1.2
H -0.2 -3.3 1.7
H -1.0 -2.2 2.8
H -2.7 -2.4 1.0
H 0.4 -2.4 -2.0
H 0.3 -3.4 -0.5
H 1.4 -2.0 -0.6

Transition state (Å), 80.9 kcal/mol above it:
C 1.8 2.5 -2.0
C 1.0 3.0 -1.1
C 0.2 4.1 -0.6
O 0.5 1.8 0.1
C -0.6 0.9 -0.4
S -1.3 0.0 0.9
C -0.3 -1.4 1.0
C -0.9 -2.4 2.0
O -2.1 -2.9 1.6
O -0.3 -2.0 -0.3
C 0.4 -3.2 -0.4
H 2.1 3.1 -2.8
H 2.2 1.5 -1.9
H -0.7 4.3 -1.0
H 0.1 2.9 0.3
H 0.8 4.9 -0.2
H -0.1 0.2 -1.1
H -1.3 1.5 -0.9
H 0.7 -1.2 1.3
H -0.2 -3.2 2.2
H -1.0 -1.8 3.0
H -2.6 -2.2 1.2
H 0.5 -3.5 -1.4
H -0.1 -4.0 0.1
H 1.4 -3.2 0.1

Product (Å), at 24.6 kcal/mol:
C 1.3 3.8 -2.0
C 0.8 3.8 -0.8
C 0.4 3.7 0.4
O 1.4 0.6 -0.7
C 0.2 0.3 -1.3
S -1.1 0.1 -0.1
C -0.5 -1.4 0.7
C -1.5 -1.8 1.8
O -2.7 -2.3 1.3
O -0.3 -2.4 -0.3
C 0.4 -3.5 0.2
H 1.1 4.7 -2.7
H 1.9 3.0 -2.4
H -0.6 3.2 0.6
H 1.4 1.5 -0.2
H 1.0 4.1 1.3
H 0.3 -0.6 -1.8
H -0.1 1.1 -1.9
H 0.5 -1.2 1.2
H -1.0 -2.6 2.4
H -1.6 -1.0 2.5
H -2.9 -1.9 0.5
H 0.6 -4.1 -0.7
H -0.2 -4.1 0.9
H 1.3 -3.2 0.7

Bond lengths, start to saddle to product (Å; atoms in order): C2–O4 1.38, 1.79, 3.22; C3–H15 1.09, 1.51, 2.52; O4–H15 2.70, 1.18, 0.96


CO/C=C/C=C\C=C/C=O → CO[C@H]1C=CC=C[C@@H]1C=O (ring closure (ring of 6))

Reactant (Å):
C 1.9 -0.5 0.7
C 1.4 0.4 1.7
C 0.8 1.7 1.4
C -0.3 2.1 0.7
C -1.1 1.3 -0.2
C -1.3 -0.1 -0.3
C 1.8 -0.2 -0.7
O 2.0 -1.1 -1.5
O -2.2 -0.6 -1.1
C -1.9 -2.0 -1.3
H 2.3 -1.4 1.0
H 1.6 0.1 2.7
H 1.2 2.5 2.0
H -0.5 3.1 0.7
H -1.8 1.9 -0.8
H -0.7 -0.7 0.3
H 1.6 0.8 -1.0
H -2.7 -2.4 -1.9
H -1.8 -2.6 -0.4
H -1.0 -2.1 -1.9

Transition state (Å), 18.0 kcal/mol above it:
C 0.9 -0.5 0.9
C 0.9 0.5 1.9
C 0.7 1.8 1.5
C -0.1 2.2 0.4
C -0.9 1.3 -0.4
C -0.7 -0.0 -0.6
C 1.9 -0.4 -0.2
O 2.3 -1.2 -0.9
O -1.8 -0.8 -0.7
C -1.7 -2.0 -1.4
H 0.8 -1.6 1.2
H 0.9 0.3 2.9
H 0.9 2.6 2.2
H -0.3 3.2 0.3
H -1.8 1.7 -0.7
H 0.1 -0.4 -1.2
H 2.3 0.7 -0.2
H -2.6 -2.6 -1.2
H -0.8 -2.5 -1.1
H -1.6 -1.8 -2.5

Product (Å), at -17.6 kcal/mol:
C 0.8 -0.4 0.3
C 0.8 0.4 1.5
C 0.4 1.6 1.5
C -0.3 2.2 0.3
C -0.6 1.4 -0.7
C -0.4 -0.1 -0.6
C 2.0 -0.2 -0.5
O 2.6 -1.0 -1.2
O -1.6 -0.7 -0.2
C -1.8 -2.0 -0.5
H 0.8 -1.5 0.5
H 1.3 -0.0 2.4
H 0.5 2.3 2.4
H -0.5 3.3 0.3
H -1.2 1.8 -1.5
H -0.2 -0.5 -1.6
H 2.4 0.9 -0.5
H -2.7 -2.3 -0.1
H -1.0 -2.6 -0.1
H -1.8 -2.1 -1.6

Changing bonds at start, saddle and product (Å; atoms numbered as listed): C1–C6 3.31, 2.32, 1.54